Calculated reaction path (gas phase, electronic energies; ±0.5 kcal/mol)

CONCC(=O)O → CO.N=CC(=O)O (loss of methanol)

Start (Å)
N 0.189 0.315 -0.922
C -0.597 0.940 0.117
C -1.770 0.095 0.561
O -2.324 -0.716 -0.132
O -2.161 0.388 1.815
O 0.785 -0.847 -0.324
C 2.178 -0.793 -0.567
H -0.462 -0.086 -1.594
H -0.998 1.877 -0.274
H 0.042 1.174 0.965
H -2.938 -0.158 1.992
H 2.621 0.097 -0.117
H 2.389 -0.799 -1.636
H 2.592 -1.687 -0.106

Saddle point (Å), 52 kcal/mol above the start
N -0.090 0.215 -1.076
C -0.620 0.703 0.119
C -1.927 0.174 0.502
O -2.467 -0.778 -0.019
O -2.481 0.847 1.532
O 0.954 -0.911 -0.290
C 2.306 -0.521 -0.512
H -0.723 -0.516 -1.415
H -0.383 1.728 0.366
H 0.369 -0.238 0.556
H -3.318 0.404 1.716
H 2.432 0.542 -0.308
H 2.562 -0.735 -1.545
H 2.931 -1.112 0.154

Product (Å), -24 kcal/mol from the start
N -0.195 1.437 -1.269
C -1.075 1.776 -0.427
C -1.555 0.894 0.691
O -1.145 -0.211 0.949
O -2.517 1.500 1.399
O 0.730 -1.457 -0.804
C 2.060 -1.690 -0.375
H 0.149 0.483 -1.113
H -1.531 2.759 -0.480
H 0.162 -1.331 -0.039
H -2.801 0.881 2.082
H 2.347 -1.036 0.451
H 2.712 -1.475 -1.217
H 2.202 -2.728 -0.071

Changing bonds at start, saddle and product (Å; atoms numbered as listed): N1–O6 1.44, 1.72, 3.07; C2–H10 1.09, 1.43, 3.37; O6–H10 2.51, 1.23, 0.96